Calculated relative energies of isomers, kcal/mol (gas phase, no zero-point energy; best shapes found; ±0.6 kcal/mol)

isomer,energy
C/C=N\C=C(\C)CS,0.0
CCN1C=C(C)CS1,1.1
C/C=[N+]1/[CH-]C(C)CS1,34.2

---

isomer,energy
O=C1CCS/C(=C\Cl)N1,0.0
O=C1CCSC(CCl)=N1,2.4
OC1=N/C(=C\Cl)SCC1,6.8
C=CC(=O)NC(=S)CCl,10.0
OC1=CCSC(CCl)=N1,12.4
C=CSC(CCl)N=C=O,16.9
OC1=N[C-](CCl)[S+]=CC1,31.7
[O-]C1=CCSC(CCl)=[NH+]1,33.6